Calculated reactions (electronic energies, gas phase; relative to separate molecules; machine-learned potential)

From C#[N+][O-].[SiH3]c1ccccc1

| product | barrier (kcal/mol) | kind |
|---|---|---|
| [SiH3][C@@]12C=CC=C[C@@H]1ON=C2 | 20.5 ± 0.7 | cycloaddition |
| [SiH3]C1=CC=C[C@@H]2C=NO[C@H]12 | 21.5 ± 0.7 | cycloaddition |
| [SiH3]C1=C[C@@H]2ON=C[C@@H]2C=C1 | 21.7 ± 0.7 | [3+2] cycloaddition |
| [SiH3]O/N=C\c1ccccc1 | 25.4 ± 0.7 |  |
| [O-][N+]1=C[C@@H]2C=C[C@H]1C=C2[SiH3] | 38.9 ± 2.1 | [4+2] cycloaddition |
| [O-][N+]1=C[C@H]2C=C[C@]1([SiH3])C=C2 | 39.8 ± 0.7 | [4+2] cycloaddition |
| [O-][N+]1=C[C@@H]2C=C[C@H]1C([SiH3])=C2 | 40.5 ± 2.1 | [4+2] cycloaddition |
| [O-][N+]#CC1C=CCC=C1[SiH3] | 45.1 ± 0.7 | addition |
| [O-][N+]#C[C@H]1C=C[C@H]([SiH3])C=C1 | 47.5 ± 0.8 | addition |
| [O-][N+]#CC1([SiH3])C=CCC=C1 | 49.2 ± 0.7 | addition |

From CC#[N+][B-](F)(F)F

| product | barrier (kcal/mol) | kind |
|---|---|---|
| C/C(F)=N/B(F)F | 40.6 ± 0.5 | [1,3] shift of a group |
| C=C=[NH+][B-](F)(F)F | 95.5 ± 0.5 |  |